Isomers, calculated energies in kJ/mol (electronic energies, gas phase; best shapes found)

isomer,energy
O=CC1=[S+]N=C([O-])C1(F)Cl,0
O=Cc1sn(Cl)c(=O)c1F,12 ± 3
O=CC(=S)C1(F)O/C1=N\Cl,184 ± 3
O=C1N(Cl)C1(F)[C-]1C2O[S+]12,271 ± 3

isomer,energy
O=C1CC/C1=C\O,0
O=CC(O)=C1CC1,61 ± 1
O=C1C(O)C12CC2,174 ± 1

isomer,energy
O=C1CC(=O)ON1,0
O=C1CC(O)=NO1,9 ± 2
O=c1cc(O)o[nH]1,46 ± 2
O=C1C=C([O-])O[NH2+]1,81 ± 2
O=C=CC(=O)NO,96 ± 2

isomer,energy
NCC1=C[C@@H]2C=CC[C@H]1C2,0
C=C[C@@H]1[C@@H]2CC=C(CN)[C@H]12,90 ± 3
NC[C@]12C[C@@H]3C=CC[C@H]1[C@@H]32,101 ± 3

isomer,energy
C[C@@H]1O[C@H](N)CC1=N,0
C[C@@H]1O[C@H](N)C=C1N,5 ± 2
CC(O)/C(N)=C\C=N,29 ± 2
C=C/C(N)=C\C(N)O,62 ± 2
C[C@@H]1O[C@@]1(N)CC=N,90 ± 2
C[C@@H]1O[C@@H]2N[C@@H]2[C@H]1N,109 ± 2

isomer,energy
CC1(O)COC(=O)C1,0
CC(=O)COC(C)=O,10 ± 1
C=C(O)OCC(C)=O,123 ± 1
C=C(O)O/C=C(\C)O,173 ± 1

isomer,energy
C/C=C/C(S)=C\N,0
C/C=C\C(S)=C\N,3 ± 2
C[C@@H]1CC(=S)[C@@H]1N,22 ± 2
C[C@@H]1C=C(S)[C@@H]1N,49 ± 2

isomer,energy
O=C(F)C(F)=C=CF,0
O=C1C(F)=C1C(F)F,79 ± 2
O=C1/C(=C\F)C1(F)F,128 ± 2

isomer,energy
CC1=N[SiH](C)CCO1,0
C[SiH]1CCOCC=N1,89 ± 2
C[Si@@H]1CCO[C@@H]2CN21,138 ± 2
C[Si]1=NCCOCC1,168 ± 2
C[SiH]1CCOC2[CH-][NH+]21,341 ± 2

isomer,energy
C=C1CC=COC1,0
C[C@]12C[C@@]1(C=O)C2,83 ± 1
CC1C=C=COC1,168 ± 1
CC12COC=C1C2,187 ± 1